Computed reactions, easiest found (electronic energies, gas phase; products apart; closed-shell steps only)

# C=CCOCC(N)CC

| product | barrier (kcal/mol) | reaction energy (kcal/mol) |
|---|---|---|
| CCC1COCCCN1 | 56.7 ± 0.6 | -11.2 ± 0.6 |
| C=CC.CCC(=N)CO | 79.6 ± 0.6 | +3.0 ± 0.6 |
| C=C=C.CCC(N)CO | 81.6 ± 0.6 | +23.8 ± 0.6 |
| C[C@@H]1CCCOC[C@H]1N | 98.5 ± 0.7 | -17.9 ± 0.6 |
| C=CCOCCC(C)N | 119.8 ± 0.7 | -0.8 ± 0.6 |

---

# CC(=O)C#CSC1CC1

| product | barrier (kcal/mol) | reaction energy (kcal/mol) |
|---|---|---|
| C=CCC(=C=S)C(C)=O | 47.1 ± 0.6 | -25.8 ± 0.6 |
| C1=CC1.CC(=O)C=C=S | 53.1 ± 0.6 | +33.4 ± 0.6 |
| C=CCSC#CC(C)=O | 65.0 ± 2.1 | -5.7 ± 0.6 |
| CC(=C=C=O)SC1CC1 | 79.7 ± 2.1 | -4.6 ± 0.6 |

---

# CCC1(SC)CC1

| product | barrier (kcal/mol) | reaction energy (kcal/mol) |
|---|---|---|
| C=CC(CC)SC | 65.6 ± 0.5 | -3.9 ± 0.5 |
| CC=C1CC1.CS | 84.2 ± 0.5 | +34.7 ± 0.5 |

---

# C/C=C/SC/C(C)=C/CS

| product | barrier (kcal/mol) | reaction energy (kcal/mol) |
|---|---|---|
| C=C(C)[C@@H](CS)[C@H](C)C=S | 29.9 ± 0.7 | +2.9 ± 0.7 |
| C=CC(=C)CS/C=C/C.S | 55.0 ± 0.7 | +21.2 ± 0.7 |
| CC1=CSC[C@@H](C)[C@H]1CS | 65.5 ± 0.7 | -18.2 ± 0.7 |
| CC/C=[S+]\[CH-]/C(C)=C/CS | 71.5 ± 2.1 | +29.5 ± 0.7 |
| C=C[C@@H]1SC[C@@H](C)[C@@H]1CS | 74.0 ± 0.7 | -14.0 ± 0.7 |

---

# CC(=O)NCC(O)CN[N+](=O)[O-]

| product | barrier (kcal/mol) | reaction energy (kcal/mol) |
|---|---|---|
| CC(=O)NCC(O)C/N=[N+](\[O-])O | 40.2 ± 0.8 | +7.4 ± 0.8 |
| CC(=O)NCC(O)C=N.O=NO | 60.3 ± 0.8 | -1.2 ± 0.8 |

---

# C/N=C/CCC(C)O

| product | barrier (kcal/mol) | reaction energy (kcal/mol) |
|---|---|---|
| CN[C@@H]1CC[C@@H](C)O1 | 45.5 ± 0.6 | -6.9 ± 0.6 |